Partners for CO/C=C/C#N: lowest computed barriers found (electronic energies, gas phase; relative to separate molecules; ±0.7 kcal/mol)

nitrone: CO[C@@H]1ON(C)C[C@H]1C#N, barrier 9.2 kcal/mol, ΔE -31.7 kcal/mol
hydrogen fluoride: COC(F)CC#N, barrier 38.3 kcal/mol, ΔE -15.1 kcal/mol
isoprene: CO[C@@H]1CC=C(C)C[C@H]1C#N, barrier 27.8 kcal/mol, ΔE -39.0 kcal/mol
boron trifluoride: CO[C@@H](F)[C@@H](C#N)B(F)F, barrier 28.6 kcal/mol, ΔE 19.0 kcal/mol
vinyl alcohol: COC(CC#N)CC=O, barrier 27.7 kcal/mol, ΔE -27.8 kcal/mol
1,3-butadiene: CO[C@@H]1CC=CC[C@H]1C#N, barrier 25.2 kcal/mol, ΔE -38.5 kcal/mol